Loss of acetaldehyde: 12 computed examples (gas phase, no zero-point energy; closed-shell steps only)

barrier in kcal/mol
C#CC(O)(OCC)N(C)C → C=C=C(O)N(C)C.CC=O: 47.7 ± 0.7
C=C[C@](C)(Cl)C[C@H](C)O → C=CC(C)(C)Cl.CC=O: 90.8 ± 0.6
C[C@H](O)[C@](C)(N)P(C)C → CC(N)P(C)C.CC=O: 90.0 ± 0.7
C=CC([SiH3])(CS)OCC → C/C=C(/[SiH3])CS.CC=O: 43.1 ± 0.6
CC(C)(Cl)OC=O → CC(=O)Cl.CC=O: 88.0 ± 0.5
CC(=O)[C@](C)(CO)[C@H](C)S → CC=O.C[C@@H]1S[C@]1(C)CO: 80.6 ± 2.1
COC(=N)CC(C)O → CC=O.COC(C)=N: 91.2 ± 0.6
CCOCC(C)=N → C=C(C)N.CC=O: 54.4 ± 0.5
CC(=O)COC(C)O → CC(=O)CO.CC=O: 48.5 ± 0.3
C=COC(=C)C1COC1 → C=C=C1COC1.CC=O: 64.3 ± 0.4
CC[C@H]([SiH3])[C@@H](C)O → CC=O.CCC[SiH3]: 86.1 ± 0.5
C=CO[C@H]1CCCC[C@H]1N → CC=O.NC1C=CCCC1: 52.1 ± 0.7